Easiest reactions found, calculated (electronic energies, gas phase; products apart; machine-learned potential)

Start: CCOC1(CN)C=C1C

| product | barrier (kcal/mol) | reaction energy (kcal/mol) | kind |
|---|---|---|---|
| CC1=C(CN)C1.CC=O | 41.1 ± 0.7 | +8.1 ± 0.6 | loss of acetaldehyde |
| CC1C=C1CN.CC=O | 44.3 ± 0.7 | +10.9 ± 0.6 | loss of acetaldehyde |
| C=N.CCOC1=CC1C | 60.7 ± 0.7 | +28.4 ± 0.6 |  |
| CCO[C@]12CN[C@@]1(C)C2 | 61.0 ± 2.1 | -8.4 ± 0.6 |  |